Partners for CC(=O)OC(=O)CN: lowest calculated barriers found (electronic energies, gas phase; reactants and products apart)

barrier and reaction energy in kJ/mol
hydroxylamine → CC(=O)O.NCC(=O)NO   39 ± 3   -61 ± 3
methanol → COC(C)=O.NCC(=O)O   68 ± 3   -67 ± 3
boron trifluoride → CC(=O)F.NCC(=O)OB(F)F   68 ± 4   31 ± 4
dimethylamine → CN(C)C(C)(O)OC(=O)CN   108 ± 3   -48 ± 3
nitrone → CC(=O)OC(=O)CNCN(C)O   108 ± 4   -63 ± 4
isoprene → CC1=CCOC(C)(OC(=O)CN)C1   133 ± 4   -71 ± 4
cyclopentadiene → CC(=O)OC(=O)[C@@H](N)[C@@H]1C=CCC1   166 ± 9   -87 ± 4
1,3-butadiene → C=CC(C)OC(=C)OC(=O)CN   184 ± 4   25 ± 4
phosphine → CC(=O)OC(O)(P)CN   185 ± 3   -33 ± 3